Retro-[2+2] cycloaddition, calculated barrier and reaction energy (electronic energies, gas phase; products apart; closed-shell steps only)

(barrier, reaction energy; kcal/mol)
COCC1CCC1=C=C=O | C=C.COCC=C=C=C=O | 51.1 ± 0.4 | +29.1 ± 0.4
CC1NC(=S)O1 | CC=N.O=C=S | 31.3 ± 0.4 | -14.7 ± 0.4
COCC1CCC1=C=C=O | C=C=C=C=O.C=CCOC | 52.0 ± 0.4 | +28.6 ± 0.4
CCCC1CN=C1CC | C=CCCC.CCC#N | 55.6 ± 2.1 | -0.9 ± 0.6
CC[C@]1(F)CC[C@H]1CO | C=C.CC/C(F)=C/CO | 73.1 ± 2.1 | +27.5 ± 0.6
N#C[C@H]1NC[C@@H]1F | C=N.N#C/C=C\F | 56.2 ± 2.1 | +14.2 ± 0.5
O/N=C1/NN(O)O1 | N=NO.O=C=NO | 24.4 ± 0.6 | -32.5 ± 0.5
CCN(C)CC1=C(C)CO1 | C=O.CC#CCN(C)CC | 78.0 ± 0.8 | +19.6 ± 0.7
C/C=C1/B(CCS)OC1C | CC=C=CC.O=BCCS | 47.1 ± 0.7 | +15.0 ± 0.7
CC1NC(=S)O1 | CC=O.N=C=S | 42.0 ± 0.4 | +2.8 ± 0.4
CON1C(=O)CC1C | C/C=N\OC.C=C=O | 58.6 ± 0.6 | +23.7 ± 0.6
CON1C(=O)CC1C | C=CC.CON=C=O | 42.8 ± 0.6 | +27.5 ± 0.6